Hydrogen transfer between molecules: 10 computed examples (electronic energies, gas phase; relative to the pair in contact; products in contact)

barrier, reaction energy in kJ/mol
- CC(=O)CBr.C[O-] → C/C([O-])=C\Br.CO: 3 ± 2, -45 ± 2
- BrCOc1ccccc1.[OH-] → Br[CH-]Oc1ccccc1.O: 15 ± 3, -6 ± 3
- BrCC1CCC1.[OH-] → Br[CH-]C1CCC1.O: 17 ± 2, 11 ± 2
- CS(=O)(=O)CBr.[CH2-]C#N → CC#N.CS(=O)([O-])=CBr: 20 ± 3, -30 ± 3
- CBr.[O-]O → OO.[CH2-]Br: 26 ± 1, 24 ± 1
- CC(C)(C)CBr.[OH-] → CC(C)(C)[CH-]Br.O: 30 ± 2, 24 ± 2
- C[O-].Clc1ccc(CBr)cc1 → CO.Clc1c[c-]c(CBr)cc1: 31 ± 3, 26 ± 3
- BrCc1ccco1.[NH4+] → BrCC1C=CC=[O+]1.N: 74 ± 2, 56 ± 2
- C=C(C)CBr.[CH2-]C#N → CC#N.[CH-]=C(C)CBr: 95 ± 2, 78 ± 2
- NCCBr.O=N[O-] → O=NO.[NH-]CCBr: 207 ± 2, 193 ± 2